Computed reactions and their energies (electronic energies, gas phase; products apart, ions in contact; closed-shell steps only)

{
  "reactant": "C=CCSCN(O)CCO",
  "reactions_kj_mol": [
    {
      "product": "C=CCSC/N=C/CO.O",
      "reaction_energy": -96,
      "error": 3,
      "type": "loss of water"
    },
    {
      "product": "C=CCSC.O=NCCO",
      "reaction_energy": 99,
      "error": 3
    }
  ]
}

* * *

{
  "reactant": "C/C=C1/C[C@](O)(Br)N[C@@H](C)O1",
  "reactions_kj_mol": [
    {
      "product": "Br.C/C=C1/CC(=O)NC(C)O1",
      "reaction_energy": -1,
      "error": 3,
      "type": "loss of hydrogen bromide"
    },
    {
      "product": "C/C=[NH+]/C(=O)CC(=O)CC.[Br-]",
      "reaction_energy": 46,
      "error": 3,
      "type": "loss of bromide"
    },
    {
      "product": "C/C=C(\\O)CC(O)(Br)/N=C/C",
      "reaction_energy": 42,
      "error": 3
    }
  ]
}

* * *

{
  "reactant": "CC=C=CN(C)/C=N\\C",
  "reactions_kj_mol": [
    {
      "product": "C#CCC.C=N/C=N\\C",
      "reaction_energy": 80,
      "error": 3
    },
    {
      "product": "C#CCC.CN=C=NC",
      "reaction_energy": 57,
      "error": 3
    },
    {
      "product": "C#CC=C.C/N=C\\NC",
      "reaction_energy": 95,
      "error": 3
    }
  ]
}

* * *

{
  "reactant": "C#CC(C)(OCC)C(C)C",
  "reactions_kj_mol": [
    {
      "product": "C=C=C(C)C(C)C.CC=O",
      "reaction_energy": 11,
      "error": 2,
      "type": "loss of acetaldehyde"
    },
    {
      "product": "C=C=C(C)OCC.C=CC",
      "reaction_energy": 89,
      "error": 2,
      "type": "loss of propene"
    },
    {
      "product": "CCOC=C=C(C)C(C)C",
      "reaction_energy": -15,
      "error": 2,
      "type": "[1,3] shift of a group"
    },
    {
      "product": "C#CC(=C)C(C)C.CCO",
      "reaction_energy": 61,
      "error": 2,
      "type": "loss of ethanol"
    },
    {
      "product": "C#CC(C)(O)C(C)C.C=C",
      "reaction_energy": 73,
      "error": 2,
      "type": "loss of ethylene"
    },
    {
      "product": "C=C1CC1(OCC)C(C)C",
      "reaction_energy": 23,
      "error": 2
    },
    {
      "product": "C#C[C@](C)(O)[C@@H](C)CCC",
      "reaction_energy": -27,
      "error": 2
    }
  ]
}

* * *

{
  "reactant": "C/N=C(\\C)C(C)(C)Cl",
  "reactions_kj_mol": [
    {
      "product": "C=C(C)/C(C)=N/C.Cl",
      "reaction_energy": 77,
      "error": 2,
      "type": "loss of hydrogen chloride"
    },
    {
      "product": "C=NC(=C)C(C)(C)Cl.[H][H]",
      "reaction_energy": 160,
      "error": 2,
      "type": "loss of hydrogen"
    }
  ]
}

* * *

{
  "reactant": "[SiH3]C=C(C1CC1)C1CC1",
  "reactions_kj_mol": [
    {
      "product": "CC/C=C(\\C=[SiH2])C1CC1",
      "reaction_energy": 30,
      "error": 3
    },
    {
      "product": "CC/C=C(/C=[SiH2])C1CC1",
      "reaction_energy": 34,
      "error": 3
    },
    {
      "product": "C1=C(C2CC2)[C@H]2C[C@H]2[SiH2]1.[H][H]",
      "reaction_energy": 28,
      "error": 3,
      "type": "loss of hydrogen"
    },
    {
      "product": "C=C(C)/C(=C/[SiH3])C1CC1",
      "reaction_energy": -45,
      "error": 3
    },
    {
      "product": "CC[C@H]1/C(=C/[SiH3])[C@@H]2C[C@H]12",
      "reaction_energy": -16,
      "error": 3
    }
  ]
}